Isomers by computed energy, kJ/mol (gas phase, no zero-point energy; best shapes found; machine-learned potential)

NC(N)CC=S  0
NCC(N)C=S  11 ± 2
N/C=C/CSN  20 ± 2
NS[C@H]1C[C@@H]1N  61 ± 2

---

CC(O)=C=C1N=NCC1N  0
C=N/N=C1/C(=C(/C)O)C1N  99 ± 3
CC([O-])=C=C1N=[NH+]CC1N  107 ± 9
CC(O)C#C/N=N\CC=N  140 ± 3
CC(O)=C=C1[N-]NCC1=[NH2+]  147 ± 9

---

CSCOS(=O)(=O)O  0
CSC[OH+]S(=O)(=O)[O-]  54 ± 2
CSC1OS1(=O)(O)O  243 ± 3

---

C[C@H]1[C@](C)(O)S[C@]1(CCl)ON  0
C[C@H](/C(=C\Cl)ON)[C@](C)(O)S  39 ± 3
C[C@H]([C@@H]1ON[C@H]1Cl)[C@](C)(O)S  52 ± 3

---

CC1OC(Br)=CCN1O  0
CCO/C(Br)=C\CN=O  104 ± 3
C=CO/C(Br)=C\CNO  104 ± 3

---

S/N=C/C1OCNCS1  0
S=NCC1OCNCS1  61 ± 9
C=NCOC(S)CN=S  143 ± 9
SN1CC2OCN[CH-][S+]21  187 ± 9